[R]CS(=O)(=O)Cl with isoprene (addition): computed barriers against R (gas phase, no zero-point energy; relative to separate molecules; lowest routes found; from a machine-learned potential, ±0.8 kcal/mol)

R = methyl: C=CC(=C)C.CCS(=O)(=O)Cl → C=CC(C)(C)OS(=O)(Cl)=CC

| R | barrier (kcal/mol) | reaction energy (kcal/mol) |
|---|---|---|
| methoxycarbonyl | 41.5 | 24.3 |
| hydroxy | 50.9 | 35.0 |
| hydroxymethyl | 51.3 | 34.4 |
| H | 51.5 | 33.7 |
| methyl | 52.3 | 34.2 |